Calculated reactions (gas phase, no zero-point energy; relative to separate molecules; closed-shell steps only; machine-learned potential)

**CC[C@H](C)[C@@]1(N=O)C[C@H]1Br**
- CC[C@H](C)C1=NO[C@H](Br)C1: activation energy 1.15 ± 0.09 eV
- Br.CCC(C)C1(N=O)C=C1: activation energy 3.44 ± 0.09 eV
**CC[C@](C)(F)O[C@@H]1C=CNO1**
- CC[C@](C)(F)O[C@H]1O[C@H]1C=N: activation energy 1.82 ± 0.09 eV
- CCC(C)(O)F.c1cnoc1: activation energy 2.04 ± 0.03 eV
**C/C=C1/CCN1.C=C(S)COC**
- C=C(S)COC.CCC1=NCC1: activation energy 0.50 ± 0.04 eV
**CN(CCF)N=O**
- C/N=C/CF.N=O: activation energy 2.60 ± 0.02 eV
- C=NCCF.N=O: activation energy 2.63 ± 0.02 eV
- C/N=C\CF.N=O: activation energy 2.78 ± 0.02 eV
- C=NC.O=NCF: activation energy 3.59 ± 0.03 eV
**O=C1N2NC12Cl**
- N=C(Cl)N=C=O: activation energy 0.66 ± 0.02 eV
- O=C=NN[C]Cl: activation energy 0.91 ± 0.02 eV
**CC1OCN=C1CF**
- Cc1ocnc1CF.[H][H]: activation energy 2.37 ± 0.02 eV
- C=N[C]CF.CC=O: activation energy 2.65 ± 0.03 eV
- C=NC(CF)C(C)=O: activation energy 2.69 ± 0.02 eV
- C=C/C(CF)=N\CO: activation energy 3.05 ± 0.02 eV
- C.FCc1cocn1: activation energy 3.13 ± 0.02 eV
- CC1OCN/C1=C/F: activation energy 3.26 ± 0.02 eV
**CCC(O)(CN)ON**
- CCC(=O)CN.NO: activation energy 1.82 ± 0.02 eV
- CC/C(=C/N)ON.O: activation energy 2.89 ± 0.03 eV
**C/C(=C\O)N(C#N)C(C)N**
- C/C(CO)=N\C#N.CC=N: activation energy 1.68 ± 0.03 eV
**C#CC(C)(C)C(N)F**
- C#CC(C)(C)C=N.F: activation energy 2.05 ± 0.02 eV
- C=C=C(C)C.N=CF: activation energy 2.45 ± 0.02 eV
- CC1(C)/C(=C/F)C1N: activation energy 2.64 ± 0.02 eV
- C#CC(C)C.N=CF: activation energy 4.55 ± 0.02 eV
**CCC(O)(Br)CCN**
- Br.CCC(=O)CCN: activation energy 1.16 ± 0.03 eV
- Br.CC/C(O)=C\CN: activation energy 1.32 ± 0.03 eV
- CC/C(Br)=C/CN.O: activation energy 3.26 ± 0.02 eV
- CC/C(Br)=C\CN.O: activation energy 3.35 ± 0.03 eV
**CCC(C)C(=O)C(=O)SC**
- CC/C(C)=C([O-])/C(O)=[S+]/C: activation energy 2.57 ± 0.03 eV
- C=S.CCC(C)C(O)=C=O: activation energy 2.81 ± 0.03 eV
- CCC(C)C(=O)C(=S)OC: activation energy 2.83 ± 0.03 eV
- C=CCC.CSC(=O)C=O: activation energy 3.42 ± 0.03 eV
**C=NCN(C)O/C=C(\C)O**
- C=NCN=C.CC(O)C=O: activation energy 1.04 ± 0.03 eV